Loss of formic acid: 7 computed examples (gas phase, electronic energies; relative to separate molecules; closed-shell steps only)

barrier in eV
C/N=C(/O)OC=O>>CN=C=O.O=CO  0.58 ± 0.02
C=CSC(O)O.COCO>>CC=S.COCO.O=CO  0.95 ± 0.03
OC(OCl)OBr>>ClOBr.O=CO  2.02 ± 0.09
O=COC1=CCNN1>>C1=CCNN=1.O=CO  3.16 ± 0.03
CCC(S)SC.CCCOC=O>>CCC.O=CO.[CH]SC(S)CC  3.55 ± 0.04
NC(=O)CCC(=O)O.P>>C=CC(N)=O.O=CO.P  3.74 ± 0.09
CC(F)(CN)OCO>>CC(F)CN.O=CO  4.19 ± 0.02